Calculated reaction energies (gas phase, no zero-point energy; relative to separate molecules; products apart, ions in contact; closed-shell steps only; ±3 kJ/mol)

BO.CS(=O)CC=N
→ C[S+](O)/C=C/N[BH2-]O: reaction energy 4 kJ/mol
CSCC(C#[O+])C(C)(C)C
→ C[S+]1CC1C(C)(C)C.[C-]#[O+]: reaction energy -31 kJ/mol
→ C.CSCC(C#[O+])=C(C)C: reaction energy 23 kJ/mol
CC(=O)NC(=N)CC(=O)O
→ CC(=N)O.N#CCC(=O)O: reaction energy 103 kJ/mol
→ C=C([O-])/[NH+]=C(\N)CC(=O)O: reaction energy 125 kJ/mol
→ CC1=NC(=N)CC(O)(O)O1: reaction energy 81 kJ/mol
→ C=C(O)O.CC(=O)NC#N: reaction energy 196 kJ/mol
→ CC(=O)NC1=NC(O)(O)C1: reaction energy 146 kJ/mol
C1=NC12NCO2.O=C1CNO1
→ O=C(CNO)N1COC12C=N2: reaction energy -100 kJ/mol
C=C/C=C(\F)Br.CC(C#N)CO
→ C[C@@H](CO)C1=N[C@](F)(Br)C=CC1: reaction energy -123 kJ/mol
→ CC(=C=NC(C)/C=C(\F)Br)CO: reaction energy 42 kJ/mol
→ C=CCC(F)(Br)N=C=C(C)CO: reaction energy 17 kJ/mol
→ C[C@H](/C=C(\F)Br)OC[C@@H](C)C#N: reaction energy -57 kJ/mol
C/C=C(\O)CCN=O
→ CC1C(=O)CCN1O: reaction energy -118 kJ/mol
→ CC1ONCCC1=O: reaction energy -98 kJ/mol
→ C=NOC(C)C(=C)O: reaction energy -28 kJ/mol
→ CC1ONCC=C1O: reaction energy -56 kJ/mol
→ C=CC(=O)CCN=O.[H][H]: reaction energy 112 kJ/mol
C=CC=C.CCCC=N
→ CCCC1CC=CCN1: reaction energy -132 kJ/mol
→ C=CC(C)N/C=C\CC: reaction energy -59 kJ/mol
→ C=C=CCC(N)CCC: reaction energy -23 kJ/mol
→ C/C=C\CC(C=N)CC: reaction energy -92 kJ/mol
→ C/C=C/C/N=C/CCC: reaction energy -78 kJ/mol
CCO.N=CCC1CC1
→ CC1CC1.CCOC=N: reaction energy -27 kJ/mol
→ NC(CCO)CC1CC1: reaction energy -74 kJ/mol
→ CC1CC1.N=CCCO: reaction energy -13 kJ/mol
CC1=CC(C)(C)CNC1
→ C=C(C)CC(C)(C)C=N: reaction energy 49 kJ/mol
→ C=NC/C(C)=C\C(C)C: reaction energy 83 kJ/mol
→ C=NCC(C)(C)/C=C/C: reaction energy 78 kJ/mol
C#CC1[SiH2]C1=C=C
→ C1=CCC#C[SiH2]C=1: reaction energy -111 kJ/mol
→ C#C/C=C1/[SiH2]C1=C: reaction energy -29 kJ/mol
→ C#C[C@@]12[SiH2][C@@H]1C2=C: reaction energy -15 kJ/mol
C#N.N=CCC=O
→ N=CN/C=C\C=O: reaction energy -106 kJ/mol
→ N=C/C=C\OC=N: reaction energy -25 kJ/mol
→ N=CCC(=O)C=N: reaction energy -54 kJ/mol
N=CCCO.NO
→ NC(CCO)NO: reaction energy -70 kJ/mol
→ NOC(N)CCO: reaction energy -80 kJ/mol
→ CCO.N=CON: reaction energy -4 kJ/mol